Calculated reaction energies (gas phase, no zero-point energy; relative to the pair in contact; products in contact; machine-learned potential)

From C=[O+]C.O=S(=O)(Cl)Cc1cccs1
* C=O.C[O+]=S(=O)(Cl)Cc1cccs1, ΔE 40 ± 4 kJ/mol
* COCOS(=O)(Cl)=CC1=[S+]CC=C1, ΔE 38 ± 4 kJ/mol

---

From C=[O+]C.O=S(=O)(Cl)Cc1ccc(C(F)(F)F)cc1
* C/[O+]=C/[C@@]1(C(F)(F)F)C=C[C@H](CS(=O)(=O)Cl)C=C1, ΔE 90 ± 5 kJ/mol

---

From CS(=O)(=O)Cl.O=N[O-]
* C=S(=O)([O-])Cl.O=NO, ΔE 26 ± 3 kJ/mol
* CS(=O)(=O)ON=O.[Cl-], ΔE -24 ± 3 kJ/mol
* CON=O.O=S([O-])Cl, ΔE -74 ± 2 kJ/mol

---

From O=N[O-].O=S(=O)(Cl)COc1ccccc1
* O=NCl.O=S(=O)([O-])COc1ccccc1, ΔE -114 ± 5 kJ/mol
* [CH-]=C(/C=C\C=C/ON=O)OCS(=O)(=O)Cl, ΔE 431 ± 5 kJ/mol